Calculated reactions, lowest barriers found (gas phase, no zero-point energy; relative to separate molecules; products apart, ions in contact; closed-shell steps only; from a machine-learned potential)

# C=C1C=NC(=S)/C1=C/C

| product | barrier (kcal/mol) | reaction energy (kcal/mol) | kind |
|---|---|---|---|
| C=CC1=C(C)C=NC1=S | 40.6 ± 0.6 | 2.8 ± 0.6 | [1,5] hydrogen shift |
| C=CC1=C(S)N=CC1=C | 53.9 ± 0.6 | 4.9 ± 0.6 | [1,5] hydrogen shift |
| C=C1C=NC(=S)C12CC2 | 61.0 ± 2.1 | 6.5 ± 0.7 |  |
| C=C1[C]NC(=S)/C1=C/C | 81.0 ± 0.6 | 28.7 ± 0.6 | [1,2] hydrogen shift |
| C=CC1=C([S-])[NH+]=CC1=C | 110.0 ± 2.1 | 11.6 ± 2.1 | [1,5] hydrogen shift |


# CC(C)(O)C(O)=C=C1CC1

| product | barrier (kcal/mol) | reaction energy (kcal/mol) | kind |
|---|---|---|---|
| CC(C)(O)C(=O)C=C1CC1 | 46.2 ± 0.4 | -24.8 ± 0.4 | [1,3] hydrogen shift |
| C=C(C)O.OC#CC1CC1 | 60.6 ± 0.4 | 23.1 ± 0.4 |  |
| C=CC=C=C(O)C(C)(C)O | 61.5 ± 0.4 | -18.6 ± 0.4 |  |
| CC1(C)OC(C2CC2)=C1O | 77.1 ± 0.5 | -9.6 ± 0.4 |  |
| CC(C)=O.OC=C=C1CC1 | 83.5 ± 0.4 | 14.4 ± 0.4 | loss of acetone |
| C.CC(=O)C(O)=C=C1CC1 | 88.2 ± 0.4 | 2.7 ± 0.4 | loss of methane |


# COC1NCN(C)CC1=C=O

| product | barrier (kcal/mol) | reaction energy (kcal/mol) | kind |
|---|---|---|---|
| C=[N+]1CNC(OC)/C(=C\[O-])C1 | 50.8 ± 0.8 | 35.9 ± 0.8 | [1,5] hydrogen shift |
| C=NC(OC)C(=C=O)CNC | 56.3 ± 0.8 | 17.6 ± 0.8 |  |
| CO/C=C(\C=O)CN(C)C=N | 63.4 ± 0.8 | -5.7 ± 0.8 |  |
| C.CN(C=N)CC(=C=O)C=O | 91.6 ± 0.8 | -9.4 ± 0.8 | loss of methane |


# CCC(CN)CC=O

| product | barrier (kcal/mol) | reaction energy (kcal/mol) | kind |
|---|---|---|---|
| CC[C@H]1CN[C@@H](O)C1 | 32.0 ± 0.6 | -5.7 ± 0.6 |  |
| CC[C@H]1CN[C@H](O)C1 | 53.3 ± 0.6 | -6.5 ± 0.6 |  |
| CCC(C)CNC=O | 73.7 ± 0.6 | -15.3 ± 0.6 |  |
| C=C=O.CCCCN | 81.4 ± 0.6 | 22.9 ± 0.6 | loss of ketene |
| C=N.CCCCC=O | 109.7 ± 0.6 | 22.8 ± 0.6 |  |


# C=C1CNC(F)=N1

| product | barrier (kcal/mol) | reaction energy (kcal/mol) | kind |
|---|---|---|---|
| N=C(F)N=C1CC1 | 60.2 ± 0.5 | 31.9 ± 0.5 | [1,5] shift of a group |
| CC1=NC(F)=NC1 | 79.9 ± 0.5 | -7.8 ± 0.5 | [1,5] hydrogen shift |
| C=C/N=C(/F)N=C | 103.3 ± 0.6 | 21.5 ± 0.5 |  |
| C=C=N/C(F)=N\C | 108.9 ± 0.5 | 28.4 ± 0.5 |  |


# CO/C(O)=N/C(C)=O

| product | barrier (kcal/mol) | reaction energy (kcal/mol) | kind |
|---|---|---|---|
| COC(=O)/N=C(/C)O | 2.0 ± 0.6 | -3.4 ± 0.6 | [1,5] hydrogen shift |
| CC(=O)N(C)C(=O)O | 55.2 ± 0.6 | -17.4 ± 0.6 | [1,3] shift of a group |
| C=C(O)/N=C(\O)OC | 72.2 ± 0.6 | 24.5 ± 0.6 | [1,3] hydrogen shift |


# C[C@H]1C=NO[C@@]1(C)Br

| product | barrier (kcal/mol) | reaction energy (kcal/mol) | kind |
|---|---|---|---|
| Br.C=C1ON=CC1C | 34.4 ± 0.6 | 21.4 ± 0.6 | loss of hydrogen bromide |
| C=C(Br)C(C)/C=N\O | 71.4 ± 0.6 | 17.4 ± 0.6 |  |
| CC1=C[N-][OH+]C1(C)Br | 72.8 ± 0.6 | 55.4 ± 0.6 | hydrogen shift |


# CC(O)C(=C=O)C1=CC1

| product | barrier (kcal/mol) | reaction energy (kcal/mol) | kind |
|---|---|---|---|
| CC=O.O=C=C=C1CC1 | 46.2 ± 0.4 | 18.6 ± 0.4 | loss of acetaldehyde |
| CC(O)C(C=O)=C1C=C1 | 55.5 ± 0.5 | -0.1 ± 0.4 | [1,5] hydrogen shift |
| C[C@H]1OC(=O)[C@H]1C1=CC1 | 65.7 ± 0.4 | -12.5 ± 0.4 |  |
| CC=O.O=C=CC1=CC1 | 67.1 ± 0.4 | 15.0 ± 0.4 | loss of acetaldehyde |
| C.O=C=C(C=O)C1=CC1 | 87.0 ± 0.4 | 8.2 ± 0.4 | loss of methane |


# C[C@H]1CN=NC[C@H]1F

| product | barrier (kcal/mol) | reaction energy (kcal/mol) | kind |
|---|---|---|---|
| C[C@H]1CC[C@H]1F.N#N | 45.0 ± 2.1 | -37.3 ± 0.6 | loss of nitrogen |
| CC1C=CN=NC1.F | 56.4 ± 0.6 | 11.9 ± 0.6 | loss of hydrogen fluoride |
| C[C@H]1C=NN=C[C@H]1F.[H][H] | 63.6 ± 0.6 | 29.9 ± 0.6 | loss of hydrogen |
| C/C=C\F.C=NN=C | 66.8 ± 0.6 | 35.6 ± 0.6 | retro-[4+2] cycloaddition |
| C=CC(F)CNN=C | 73.2 ± 0.6 | 17.7 ± 0.6 |  |
| C=CC(=C)C.F.N#N | 74.8 ± 0.6 | -30.7 ± 0.6 |  |


# B1OC=CO1.CON[SiH2]C

| product | barrier (kcal/mol) | reaction energy (kcal/mol) | kind |
|---|---|---|---|
| CO[NH+]([SiH2]C)[BH-]1OC=CO1 | -1.5 ± 0.7 | -4.0 ± 0.7 | addition |
| C=COBO[SiH](C)NOC | 64.8 ± 0.7 | -48.7 ± 0.7 |  |


# CCC(=O)C(=S)C(N)ON

| product | barrier (kcal/mol) | reaction energy (kcal/mol) | kind |
|---|---|---|---|
| CCC(=O)/C(S)=C/N.N=O | 25.8 ± 0.7 | 17.9 ± 0.7 |  |
| CCC(=O)/C(S)=C(\N)ON | 48.2 ± 0.7 | -15.8 ± 0.7 |  |
| CCC(=O)C(=S)C(N)=O.N | 55.4 ± 0.7 | -47.1 ± 0.7 | loss of ammonia |


# C/C=C(\CN)C(Br)CC

| product | barrier (kcal/mol) | reaction energy (kcal/mol) | kind |
|---|---|---|---|
| C=C/C(=C/CC)C[NH3+].[Br-] | 43.3 ± 0.6 | 4.9 ± 0.7 | loss of bromide |
| CC[C@H](Br)[C@@]1(CC)CN1 | 77.4 ± 0.6 | 10.2 ± 0.6 |  |